Addition, calculated reaction energy (gas phase, no zero-point energy; relative to separate molecules; closed-shell steps only; ±0.7 kcal/mol)

(reaction energy; kcal/mol)
- C=P.NC/C=C/CCl → CPC(/C=C\Cl)CN: -30
- C=P.CS(=O)/C=C/CCl → CPC(/C=C/Cl)S(C)=O: -29
- C=P.FC(F)(F)O/C=C/CCl → C=PC(CCCl)OC(F)(F)F: -27
- S/C=C\CCl.c1ccoc1 → S=C[C@@H](CCl)[C@H]1C=COC1: -6
- C=CC(=C)OC.F/C=C\CCl → C=C(OC)[C@@H](C)[C@@H](F)/C=C/Cl: -25
- CS(=O)(=O)/C=C/CCl.[SiH4] → CS(=O)(=CCCCl)O[SiH3]: -10
- C=C(C)/C=C/CCl.C=CO → C=C(/C=C/CCl)CC(C)O: -22
- CC(=O)O.CC(=O)O/C=C/CCl → CC(=O)OC(CCCl)OC(C)=O: -18
- C=NCOCC.COC(=O)CCl → CCO/C=N/COC(CCl)OC: -5
- F.FC(F)/C=C/CCl → FC(F)CC(F)CCl: -14
- CC(=O)O.O=C/C=C/CCl → O=C(O)CC(/C=C\O)CCl: -16
- BO.C[Si](C)(C)/C=C/CCl → BOC(CCl)C[Si](C)(C)C: -16
- [SiH3]/C=C/CCl.c1ccoc1 → [SiH3]/C=C(/CCl)C1C=CCO1: -6
- CO.O=C/C=C/CCl → COC(/C=C/O)CCl: -8
- C=COC.CS(=O)(=O)/C=C/CCl → C=COCC(C=S(C)(=O)O)CCl: 16